Calculated barriers (gas phase, electronic energies; relative to separate molecules; closed-shell steps only; machine-learned potential)

**CC(=S)SC(Br)=C=S**
1. CC(=S)SSC#CBr; barrier 131 ± 2 kJ/mol  ([3,3] sigmatropic shift)
2. C=C1S[S+]1/C(Br)=C/[S-]; barrier 218 ± 9 kJ/mol
3. CC(=S)Br.S=C=C=S; barrier 249 ± 9 kJ/mol
4. C=C(S)SC(Br)=C=S; barrier 250 ± 2 kJ/mol  ([1,3] hydrogen shift)

**CN(N)/C=C(\O)S**
1. C/N=C/C(=O)S.N; barrier 93 ± 2 kJ/mol  (loss of ammonia)
2. CN(N)CC(O)=S; barrier 193 ± 2 kJ/mol  ([1,3] hydrogen shift)
3. CN(N)C=C=S.O; barrier 210 ± 2 kJ/mol  (loss of water)
4. CN(N)C=C=O.S; barrier 230 ± 2 kJ/mol  (loss of hydrogen sulfide)

**CC1CNCON1S**
1. CC(CNCO)N=S; barrier 181 ± 2 kJ/mol
2. CC(CNC[O-])N=[SH+]; barrier 198 ± 9 kJ/mol  (ring opening)

**COC(=O)C1COO1**
1. C=O.COC(=O)C=O; barrier 102 ± 9 kJ/mol  (retro-[2+2] cycloaddition)
2. C=C(OO)C(=O)OC; barrier 351 ± 1 kJ/mol

**CCC(F)C(C)=O**
1. C/C=C/C(C)=O.F; barrier 262 ± 2 kJ/mol  (loss of hydrogen fluoride)
2. C/C=C\C(C)=O.F; barrier 266 ± 2 kJ/mol  (loss of hydrogen fluoride)
3. C/C(O)=C\F.C=C; barrier 272 ± 2 kJ/mol  (loss of ethylene)
4. C=C(O)C(F)CC; barrier 293 ± 2 kJ/mol  ([1,3] hydrogen shift)
5. CC/C(F)=C(/C)O; barrier 307 ± 2 kJ/mol  ([1,3] hydrogen shift)
6. C/C=C/F.CC=O; barrier 343 ± 2 kJ/mol  (loss of acetaldehyde)
7. C=C=O.CCCF; barrier 384 ± 2 kJ/mol  (loss of ketene)
8. C.CCC(F)=C=O; barrier 388 ± 2 kJ/mol  (loss of methane)

**N[C@]12C[C@H]1N2.Oc1[c-][s+]on1**
1. O=N/C(O)=C\SN[C@]12C[C@H]1N2; barrier 108 ± 3 kJ/mol

**C[BH-]1[NH2+]CC(C)C1(C)[SiH3]**
1. CBNC[C@H](C)[C@H](C)[SiH3]; barrier 231 ± 3 kJ/mol
2. C=C([SiH3])C(C)C[NH2+][BH2-]C; barrier 338 ± 3 kJ/mol
3. C=CC(C)([SiH3])[BH-](C)[NH2+]C; barrier 421 ± 3 kJ/mol
4. C=[NH+][BH-](C)C(C)([SiH3])CC; barrier 422 ± 3 kJ/mol
5. C=C([SiH3])[BH-](C)[NH2+]CCC; barrier 431 ± 3 kJ/mol

**CN=C=NNC(C)C**
1. CC(C)=N.CNC#N; barrier 163 ± 3 kJ/mol
2. C=CC.CN=C=NN; barrier 316 ± 2 kJ/mol  (loss of propene)
3. C.C/C=N\N=C=NC; barrier 409 ± 2 kJ/mol  (loss of methane)